Lowest calculated barriers found (gas phase, no zero-point energy; relative to the pair in contact; products in contact; from a machine-learned potential)

# OO.[C-]#C

| product | barrier (kcal/mol) | reaction energy (kcal/mol) |
|---|---|---|
| [CH-]=COO | 24.4 ± 0.2 | 9.7 ± 0.3 |
| C#C[O-].O | 35.2 ± 0.2 | -89.3 ± 0.3 |
| C=[C-]OO | 53.3 ± 0.2 | -0.9 ± 0.4 |
| C=C=O.[OH-] | 74.0 ± 0.2 | -50.3 ± 0.2 |


# C=C[O-].COC(=O)/C=C/C#N

| product | barrier (kcal/mol) | reaction energy (kcal/mol) |
|---|---|---|
| C=COC([CH-]C#N)C(=O)OC | 5.2 ± 0.8 | 3.9 ± 0.8 |


# C=C[O-].COC(=O)/C=C\C#N

| product | barrier (kcal/mol) | reaction energy (kcal/mol) |
|---|---|---|
| C=CO.COC(=O)/C=[C-]\C#N | 6.0 ± 0.8 | 4.8 ± 0.8 |
| C=COC(C#N)/C=C(/[O-])OC | 7.3 ± 0.8 | -2.1 ± 0.8 |
| C=COC.N#C/C=C\C(=O)[O-] | 19.2 ± 0.8 | -14.1 ± 0.8 |


# C#C/C=C\C(=O)OC.C=C[O-]

| product | barrier (kcal/mol) | reaction energy (kcal/mol) |
|---|---|---|
| C=CO.[C-]#C/C=C\C(=O)OC | 3.4 ± 0.4 | 1.1 ± 0.5 |
| [CH-]=C(/C=C\C(=O)OC)OC=C | 25.4 ± 0.5 | 15.0 ± 0.5 |
| C#C/C=C\C(=O)[O-].C=COC | 61.0 ± 0.5 | -10.6 ± 0.5 |


# C=C[O-].COC(=O)/C=C/CC#N

| product | barrier (kcal/mol) | reaction energy (kcal/mol) |
|---|---|---|
| C=CO.CO/C([O-])=C\C=C\C#N | 1.5 ± 0.8 | -12.1 ± 0.8 |
| C=COC(/C=C(/[O-])OC)CC#N | 3.0 ± 0.8 | -0.4 ± 0.8 |
| C=COC.N#CC/C=C/C(=O)[O-] | 61.0 ± 0.9 | -8.2 ± 0.8 |


# C=C[O-].COC(=O)/C=C/CN

| product | barrier (kcal/mol) | reaction energy (kcal/mol) |
|---|---|---|
| C=COC(/C=C(\[O-])OC)CN | 6.9 ± 0.8 | -0.7 ± 0.8 |
| C=COC.NC/C=C/C(=O)[O-] | 62.3 ± 0.8 | -9.5 ± 0.8 |
| C#CCN.C=C[O-].COC=O | 84.3 ± 0.8 | 35.8 ± 0.8 |


# C=CC/C=C/C(=O)OC.C=C[O-]

| product | barrier (kcal/mol) | reaction energy (kcal/mol) |
|---|---|---|
| C=CCC(/C=C(/[O-])OC)OC=C | 8.1 ± 0.5 | 1.6 ± 0.5 |


# C=C[O-].COC(=O)/C=C/C(F)(F)F

| product | barrier (kcal/mol) | reaction energy (kcal/mol) |
|---|---|---|
| CO/C([O-])=C/C(CC=O)C(F)(F)F | 2.3 ± 0.9 | -21.2 ± 0.9 |
| C=COC.O=C([O-])/C=C/C(F)(F)F | 57.2 ± 0.9 | -16.6 ± 0.9 |
| COC(O)(/C=C\[O-])/C=C/C(F)(F)F | 65.2 ± 0.9 | -8.9 ± 0.9 |


# C=C[O-].COC(=O)/C=C\B(O)O

| product | barrier (kcal/mol) | reaction energy (kcal/mol) |
|---|---|---|
| C=CO.COC([O-])=C=CB(O)O | 12.9 ± 0.8 | 12.4 ± 0.8 |


# CC(=O)[O-].COC(=O)/C=C/C(F)(F)F

| product | barrier (kcal/mol) | reaction energy (kcal/mol) |
|---|---|---|
| CO/C([O-])=C/C(OC(C)=O)C(F)(F)F | 8.0 ± 1.0 | 2.7 ± 1.0 |


# CC(=O)[O-].COC(=O)/C=C\F

| product | barrier (kcal/mol) | reaction energy (kcal/mol) |
|---|---|---|
| CO/C([O-])=C\C(F)OC(C)=O | 9.7 ± 0.8 | 1.3 ± 0.8 |
| C=C([O-])OC(O)(/C=C\F)OC | 42.2 ± 0.8 | 31.5 ± 0.8 |
| CC(=O)O/C=C/F.CO[C-]=O | 89.7 ± 0.8 | 56.4 ± 0.8 |


# CC#[O+].COC(=O)/C=C/Br

| product | barrier (kcal/mol) | reaction energy (kcal/mol) |
|---|---|---|
| C/[O+]=C(/C=C/Br)OC(C)=O | 1.0 ± 0.7 | -5.8 ± 0.7 |